Easiest reactions found, calculated (electronic energies, gas phase; relative to separate molecules; closed-shell steps only; ±0.04 eV)

# CC(C)(C)[O+]=C=NCC1CCC1

| product | barrier (eV) | reaction energy (eV) | kind |
|---|---|---|---|
| CC(C)=[O+][C]N(C)CC1CCC1 | 4.21 | 1.40 | [1,4] shift of a group |

# C=C=CC1CN1.NS/C(N)=C/O

| product | barrier (eV) | reaction energy (eV) | kind |
|---|---|---|---|
| C/C(=C\[C@@H]1CN1)[C@H](O)C(=N)SN | 1.18 | -1.95 | addition |
| NS[C@@](N)(C=O)C/C=C/[C@@H]1CN1 | 1.20 | -1.84 | addition |
| C=C[C@@H]([C@H]1CN1)[C@@](N)(C=O)SN | 1.31 | -1.65 | addition |
| C=C=C[C@@H]1CN1[C@H](O)[C@@H](N)SN | 2.70 | -0.72 | addition |